[1,2] hydrogen shift, calculated (gas phase, electronic energies; closed-shell steps only; machine-learned potential, ±0.6 kcal/mol)

(reaction energy; kcal/mol)
N#C[C@@H]1C=NNC[C@@H]1N → N#C[C@@H]1[C]NNC[C@@H]1N: 39.0
C=NC#CC1CSCC1=O → C=[N+]=C=CC1=C([O-])CSC1: 4.1
CCC1=NCNC1(C)[SiH3] → CCC1=N[CH-][NH2+]C1(C)[SiH3]: 50.8
CC[C@@]1(Cl)[CH-][NH+]=C[C@H]1C → CC[C@@]1(Cl)CN=C[C@H]1C: -32.0
ClC1=CCNNC1 → ClC1=CCN[NH2+][CH-]1: 45.9
CC1=C[C]NC1 → CC1=C=CNC1: 20.6